Lowest calculated barriers found (electronic energies, gas phase; closed-shell steps only)

Reactions of C[C@H]1C[C@@H]1c1ccc(C(F)(F)F)cc1
1. C=C(C)Cc1ccc(C(F)(F)F)cc1; barrier 288 ± 9 kJ/mol, reaction energy -26 ± 4 kJ/mol

Reactions of N/C(O)=C1\CC1=O
1. NC(=O)C1=C(O)C1; barrier 53 ± 2 kJ/mol, reaction energy -13 ± 2 kJ/mol
2. NC(=O)C1CC1=O; barrier 159 ± 2 kJ/mol, reaction energy -96 ± 2 kJ/mol
3. N=C(O)C1=C(O)C1; barrier 234 ± 2 kJ/mol, reaction energy +34 ± 2 kJ/mol